Computed activation energies (electronic energies, gas phase; relative to separate molecules)

{
  "reactant": "N#CC=O.O",
  "reactions_kj_mol": [
    {
      "product": "N#CC(O)O",
      "barrier": 150,
      "error": 1,
      "type": "addition"
    },
    {
      "product": "C#N.O=CO",
      "barrier": 200,
      "error": 1
    },
    {
      "product": "OC1=NC1O",
      "barrier": 200,
      "error": 2
    },
    {
      "product": "N=C(O)C=O",
      "barrier": 219,
      "error": 1,
      "type": "addition"
    }
  ]
}

{
  "reactant": "CC(C)(F)/C=C/P",
  "reactions_kj_mol": [
    {
      "product": "CC(C)(F)C1CP1",
      "barrier": 214,
      "error": 9
    },
    {
      "product": "C=C(C)/C=C/P.F",
      "barrier": 238,
      "error": 2,
      "type": "loss of hydrogen fluoride"
    },
    {
      "product": "CC(C)=CC=P.F",
      "barrier": 281,
      "error": 2,
      "type": "loss of hydrogen fluoride"
    },
    {
      "product": "CC(C)=C=CP.F",
      "barrier": 294,
      "error": 2,
      "type": "loss of hydrogen fluoride"
    }
  ]
}

{
  "reactant": "FCc1ccco1.O=[N+]([O-])O",
  "reactions_kj_mol": [
    {
      "product": "O=[N+]([O-])OC1(CF)CC=CO1",
      "barrier": 125,
      "error": 3,
      "type": "addition"
    },
    {
      "product": "ON1O[C@@H]2OC(CF)=C[C@@H]2O1",
      "barrier": 149,
      "error": 3,
      "type": "[3+2] cycloaddition"
    },
    {
      "product": "ON1O[C@@H]2C=CO[C@]2(CF)O1",
      "barrier": 152,
      "error": 3,
      "type": "[3+2] cycloaddition"
    }
  ]
}

{
  "reactant": "CC(C)(C)c1ccco1.FB(F)F",
  "reactions_kj_mol": [
    {
      "product": "CC(C)(C)[C@@]1(F)OC=C[C@@H]1B(F)F",
      "barrier": 149,
      "error": 4
    },
    {
      "product": "CC(C)(C)/C(=C/C=C\\F)OB(F)F",
      "barrier": 270,
      "error": 4
    },
    {
      "product": "CC(C)(C)C=C=C/C=[O+]/[B-](F)(F)F",
      "barrier": 273,
      "error": 4
    }
  ]
}

{
  "reactant": "C=C1C2=NNN1O2",
  "reactions_kj_mol": [
    {
      "product": "C=C1N=[NH+]N=C1[O-]",
      "barrier": 18,
      "error": 9,
      "type": "ring opening"
    },
    {
      "product": "C=C=C1[N-][NH+]=NO1",
      "barrier": 18,
      "error": 9,
      "type": "ring opening"
    },
    {
      "product": "C=C1[N-]N[N+]1=C=O",
      "barrier": 55,
      "error": 9
    }
  ]
}

{
  "reactant": "C[BH-](C)[NH2+]CNC(C)=O",
  "reactions_kj_mol": [
    {
      "product": "CB(C)NCNC(C)=O.[H][H]",
      "barrier": 169,
      "error": 3,
      "type": "loss of hydrogen"
    },
    {
      "product": "C.CBNCNC(C)=O",
      "barrier": 195,
      "error": 3,
      "type": "loss of methane"
    },
    {
      "product": "C[BH-](C)[NH2+]C/N=C(\\C)O",
      "barrier": 223,
      "error": 3,
      "type": "[1,3] hydrogen shift"
    },
    {
      "product": "C=[NH+][BH-](C)C.CC(N)=O",
      "barrier": 283,
      "error": 3
    },
    {
      "product": "C=C(O)NC[NH2+][BH-](C)C",
      "barrier": 289,
      "error": 3,
      "type": "[1,3] hydrogen shift"
    },
    {
      "product": "C.C[BH-](C)[NH2+]CN=C=O",
      "barrier": 371,
      "error": 3,
      "type": "loss of methane"
    }
  ]
}

{
  "reactant": "Br.CC(=O)OC=O",
  "reactions_kj_mol": [
    {
      "product": "CC(=O)O.O=CBr",
      "barrier": 45,
      "error": 2
    },
    {
      "product": "CC(=O)OC(O)Br",
      "barrier": 90,
      "error": 2,
      "type": "addition"
    },
    {
      "product": "C[C@]1(Br)O[C@@H](O)O1",
      "barrier": 104,
      "error": 2
    },
    {
      "product": "C[C@]1(O)O[C@@H](Br)O1",
      "barrier": 120,
      "error": 2
    }
  ]
}

{
  "reactant": "BO.O=CCl",
  "reactions_kj_mol": [
    {
      "product": "OBOCCl",
      "barrier": 75,
      "error": 1,
      "type": "addition"
    },
    {
      "product": "O=C[OH+][BH2-]Cl",
      "barrier": 78,
      "error": 1
    },
    {
      "product": "C=O.OBCl",
      "barrier": 96,
      "error": 1
    },
    {
      "product": "BOC=O.Cl",
      "barrier": 124,
      "error": 1
    },
    {
      "product": "BOC(O)Cl",
      "barrier": 179,
      "error": 2,
      "type": "addition"
    }
  ]
}

{
  "reactant": "Cl.c1ccoc1",
  "reactions_kj_mol": [
    {
      "product": "ClC1C=CCO1",
      "barrier": 128,
      "error": 2,
      "type": "addition"
    },
    {
      "product": "ClC1C=COC1",
      "barrier": 145,
      "error": 2,
      "type": "addition"
    },
    {
      "product": "ClC1CC=CO1",
      "barrier": 157,
      "error": 2,
      "type": "addition"
    },
    {
      "product": "O/C=C\\C=C/Cl",
      "barrier": 287,
      "error": 2
    }
  ]
}

{
  "reactant": "C[SiH](O)CC1(F)CC1",
  "reactions_kj_mol": [
    {
      "product": "C=C1CC1.C[SiH](O)F",
      "barrier": 162,
      "error": 2
    },
    {
      "product": "C[SiH](O)C=C1CC1.F",
      "barrier": 275,
      "error": 2,
      "type": "loss of hydrogen fluoride"
    },
    {
      "product": "C.O=[SiH]CC1(F)CC1",
      "barrier": 289,
      "error": 2,
      "type": "loss of methane"
    },
    {
      "product": "C[SiH]([O-])[F+]C1(C)CC1",
      "barrier": 293,
      "error": 2
    },
    {
      "product": "C=C(F)CC.C[Si-]=[OH+]",
      "barrier": 298,
      "error": 9
    },
    {
      "product": "CC1(F)CC1.C[SiH]=O",
      "barrier": 298,
      "error": 2
    }
  ]
}

{
  "reactant": "CCSC(C)(F)C(C)=O",
  "reactions_kj_mol": [
    {
      "product": "C/C(O)=C(/C)F.CC=S",
      "barrier": 199,
      "error": 3
    },
    {
      "product": "C=C(SCC)C(C)=O.F",
      "barrier": 224,
      "error": 3,
      "type": "loss of hydrogen fluoride"
    },
    {
      "product": "C=C(O)C(C)(F)SCC",
      "barrier": 298,
      "error": 3,
      "type": "[1,3] hydrogen shift"
    }
  ]
}

{
  "reactant": "F.O=Cc1ccccc1",
  "reactions_kj_mol": [
    {
      "product": "OC(F)c1ccccc1",
      "barrier": 143,
      "error": 3,
      "type": "addition"
    },
    {
      "product": "O/C=C1/C=CC=CC1F",
      "barrier": 150,
      "error": 3,
      "type": "addition"
    },
    {
      "product": "O=CC1=CC=CCC1F",
      "barrier": 263,
      "error": 3,
      "type": "addition"
    },
    {
      "product": "O=CC1=CCC(F)C=C1",
      "barrier": 266,
      "error": 3,
      "type": "addition"
    },
    {
      "product": "O=CC1(F)C=CC=CC1",
      "barrier": 269,
      "error": 3,
      "type": "addition"
    },
    {
      "product": "O=CC1=CC(F)CC=C1",
      "barrier": 270,
      "error": 3,
      "type": "addition"
    },
    {
      "product": "O=C[C@@H]1C=CC=C[C@H]1F",
      "barrier": 271,
      "error": 3,
      "type": "addition"
    },
    {
      "product": "O=CC1=CC=CC(F)C1",
      "barrier": 271,
      "error": 3,
      "type": "addition"
    },
    {
      "product": "O=CC1(F)C=CCC=C1",
      "barrier": 307,
      "error": 3,
      "type": "addition"
    }
  ]
}